Loss of methane, calculated (gas phase, no zero-point energy; products apart; closed-shell steps only)

(reaction energy, barrier; eV)
- CCN[Si](C)(O)C#CC(C)C → C.CCN[Si](=O)C#CC(C)C: 1.47 ± 0.03, 2.76 ± 0.03
- C=CC(C)/C(=N\O)OC → C.C=C/C=C(\N=O)OC: 1.51 ± 0.09, 3.48 ± 0.03
- COC(OC)C(C)(C)Br → C.COC(=O)C(C)(C)Br: -0.75 ± 0.03, 4.27 ± 0.03
- CCC(C)/C(C)=C/[SiH2]C → C.CCC(C)C#C[SiH2]C: 0.99 ± 0.03, 4.95 ± 0.03
- C/C(S)=C/S/C=C/F → C.F/C=C/SC=C=S: 1.10 ± 0.02, 4.45 ± 0.02
- C=C1CCO[C@H]1[C@@H](C)P → C.C=C1CCOC1C=P: 0.89 ± 0.03, 3.85 ± 0.09
- CCC(C)(N)CONC → C.CCC(=N)CONC: 0.70 ± 0.03, 3.72 ± 0.09
- CC(C)C(C)(C)C(C)(C)S → C.CC(=S)C(C)(C)C(C)C: 0.38 ± 0.03, 3.37 ± 0.03
- CNC(=N)C1(C)CNCN1 → C.CNC(=N)C1=NCNC1: 0.37 ± 0.03, 4.29 ± 0.03
- C/C=C\C(=O)/C(C)=C(/C)O → C.C/C=C\C(=O)C(C)=C=O: 0.87 ± 0.02, 4.81 ± 0.02
- CC(C)(O)CNO → C.CC(=O)CNO: 0.45 ± 0.02, 4.05 ± 0.02
- C[BH-](C)/[NH+]=C(/C)B(O)O → C.CBN=C(C)B(O)O: -0.01 ± 0.03, 2.42 ± 0.03
- CCPSCC → C.C=PSCC: 0.80 ± 0.02, 3.96 ± 0.09